Hydrogen shift, calculated (electronic energies, gas phase; closed-shell steps only; from a machine-learned potential, ±0.6 kcal/mol)

barrier, reaction energy in kcal/mol
CN1CCCC(F)=N1 | C[NH+]1CCC=C(F)[N-]1 | 48 | 34
CC1=C(N)NCCO1 | CC1=C(N)[NH2+]C[CH-]O1 | 81 | 70
C/C=C/C1=NC[SiH2]N1 | C/C=C/[C-]1NC[SiH]=[NH+]1 | 62 | 26
CCC1CCNC(=O)C1 | CCC1C=C([O-])[NH2+]CC1 | 80 | 43
COC1SCCN1C | COC1S[CH-]C[NH+]1C | 74 | 68
NCC1NCCN1 | NCC1N[CH-]C[NH2+]1 | 82 | 69
CO[C]Cc1ccc(N)cc1 | CO[C]CC1=CCC(=N)C=C1 | 81 | 27
Cc1nn(C)[nH]s[nH]1 | CC1=NN(C)[NH2+]S[N-]1 | 51 | 27
CC1=CC(F)=NN(C)C1 | CC1=CC(F)N=[N+](C)[CH-]1 | 45 | 7
CSC1=C(C)OCC1 | CSC1=C(C)[OH+]C[CH-]1 | 87 | 79
CN1CC[C@H]2CO[C@@]2(C)C1 | CN1CC[C-]2C[OH+]C2(C)C1 | 93 | 89
C[C@]12CCCN[C@H]1CNO2 | CC12CCCN[C-]1C[NH2+]O2 | 80 | 75